Computed reactant, transition state and product (gas phase, electronic energies; ±0.6 kcal/mol)

NB1CCC1C(=O)F → NB(F)CCC=C=O

Reactant (Å):
N -0.525 -1.629 1.412
B -0.226 -0.758 0.382
C 0.087 -0.870 -1.159
C -0.304 0.637 -1.227
C -0.277 0.857 0.319
C 0.935 1.493 0.871
O 1.056 2.149 1.850
F 2.039 1.199 0.127
H -0.521 -2.627 1.303
H -0.736 -1.317 2.343
H 1.153 -0.999 -1.347
H -0.466 -1.554 -1.800
H 0.368 1.276 -1.793
H -1.318 0.774 -1.593
H -1.142 1.344 0.761

Transition state (Å), 23.4 kcal/mol above it:
N -0.145 -1.591 1.405
B 0.121 -0.633 0.391
C 0.071 -0.781 -1.188
C -0.349 0.706 -1.249
C -0.546 0.938 0.291
C 0.526 1.569 0.957
O 1.010 2.338 1.658
F 1.587 0.216 0.612
H 0.117 -2.549 1.258
H -0.146 -1.344 2.379
H 1.004 -1.011 -1.696
H -0.712 -1.438 -1.561
H 0.394 1.371 -1.682
H -1.298 0.880 -1.748
H -1.509 1.307 0.626

Product (Å), at -26.6 kcal/mol:
N 0.469 -2.046 1.297
B 0.796 -1.033 0.396
C -0.030 -0.694 -0.898
C -0.183 0.817 -1.105
C -0.928 1.469 0.036
C -0.355 2.328 0.849
O 0.158 3.095 1.556
F 1.906 -0.318 0.646
H -0.348 -2.618 1.195
H 1.030 -2.258 2.102
H 0.490 -1.119 -1.764
H -1.014 -1.168 -0.872
H 0.804 1.271 -1.193
H -0.709 1.021 -2.037
H -1.961 1.228 0.243

Changing bonds at start, saddle and product (Å; atoms numbered as listed): B2-C5 1.62, 1.71, 3.06; C6-F8 1.36, 1.75, 3.49; B2-F8 3.00, 1.71, 1.34